Addition: 15 computed examples (gas phase, electronic energies; relative to separate molecules; closed-shell steps only; machine-learned potential)

(barrier, reaction energy; kcal/mol)
C=C/C=C/C1CC1.O | C/C=C\C(O)C1CC1 | 54.0 ± 0.3 | -8.0 ± 0.3
C=C/C=C/B(O)O.P | OB(O)C/C=C\CP | 37.5 ± 2.1 | -21.6 ± 0.6
C=C/C=C/B(O)O.CNC | C=CC(CNC)CB(O)O | 83.9 ± 0.7 | -18.1 ± 0.7
C=C/C=C\CC#N.C=P | C=C/C=C\C=C=NPC | 27.9 ± 0.7 | -13.8 ± 0.6
C=C/C=C/Oc1ccccc1.[SiH4] | C/C=C\C([SiH3])Oc1ccccc1 | 33.0 ± 0.8 | -23.2 ± 0.8
C/C=C/C=O.c1ccoc1 | C/C=C/C(=O)C1C=CCO1 | 51.1 ± 0.4 | -6.3 ± 0.4
C=C/C=C\OC.F | C=CCC(F)OC | 35.8 ± 0.5 | -16.6 ± 0.5
C=CC.CCO | CC(C)CCO | 89.5 ± 0.3 | -23.7 ± 0.2
C=C/C=C\Cl.[SiH4] | C/C=C\C([SiH3])Cl | 38.2 ± 0.4 | -26.7 ± 0.4
C=C(C)C(F)(F)F.O=CO | C=C(CC(O)O)C(F)(F)F | 42.8 ± 0.7 | +0.8 ± 0.7
C=C(C)C(F)F.CNC | CN(C)C(C)(C)C(F)F | 48.3 ± 0.6 | -18.0 ± 0.6
C=C/C=C/[SiH3].CN(C)C | CN(C)CC/C=C\C[SiH3] | 62.8 ± 0.6 | -20.0 ± 0.6
C=CC=C.C=[O+][O-] | C=CC(=C)COO | 13.9 ± 0.3 | -51.9 ± 0.3
C=C/C=C/C(F)(F)F.c1ccncc1 | FC(F)(F)C=C=CCC1CC=CC=N1 | 60.8 ± 1.0 | +21.7 ± 1.0
Br.C=C/C=C/CC | CCC/C=C\CBr | 23.1 ± 0.5 | -16.1 ± 0.5